[1,3] shift of a group, calculated reaction energy and barrier (gas phase, no zero-point energy; closed-shell steps only)

(reaction energy, barrier; kJ/mol)
COC1(Cl)CC1=S>>C=C1SC1(Cl)OC  -47 ± 2  70 ± 2
C#CSP(NC)C(O)CO>>CNP(C=C=S)C(O)CO  -30 ± 3  165 ± 3
C[C@H]1C[C@H]1/C=C1\C=CC=[O+]1>>C[C@H]1CC=C[C@@]12C=CC=[O+]2  -41 ± 2  125 ± 2
NP(#[N+][O-])C1CC1>>N/P=N/OC1CC1  -10 ± 9  260 ± 9
CC1(N)CC(Cl)=N1>>CC1=NC(N)(Cl)C1  -5 ± 2  314 ± 2
C=C1OCCCC1Cl>>O=C1CCCCC1Cl  -88 ± 2  332 ± 9